Calculated relative energies of isomers, kcal/mol (gas phase, electronic energies; best shapes found; ±0.5 kcal/mol)

isomer,energy
C/C=C1/CC(=O)N1,0.0
CCC(=N)C=C=O,6.0
CCC1=NC(=O)C1,6.6
C/C=C(\N)C=C=O,10.9
C/C=C1/CC(O)=N1,16.4